Calculated relative energies of isomers, kJ/mol (gas phase, electronic energies; best shapes found; from a machine-learned potential, ±1.8 kJ/mol)

NC1=CCN=C1  0
N=C1C=NCC1  2
NC1=CN=CC1  11
C=NCCC#N  23
CC/N=C\C#N  27
[C-]#[N+]CCC=N  88
N=C1[CH-][NH+]=CC1  119
C/C=N\C=C=N  125